Computed reactions and their energies (electronic energies, gas phase; relative to separate molecules; ±3 kJ/mol)

**NC1C=CC1.OC(O)=S**
1. N[C@H]1CC[C@H]1SC(=O)O; ΔE = -149 kJ/mol
2. N[C@@H]1C[C@@H](SC(=O)O)C1; ΔE = -148 kJ/mol
3. N[C@H]1CC[C@@H]1SC(=O)O; ΔE = -154 kJ/mol
4. N[C@H]1C=C[C@@H]1C(O)(O)S; ΔE = -17 kJ/mol
5. N[C@@H]1C[C@@H](OC(O)=S)C1; ΔE = -79 kJ/mol
6. N[C@H]1C=C[C@@H]1SC(O)O; ΔE = -7 kJ/mol

---

**CN[C@H]1COP1[C@@H](C)OC**
1. C/[NH+]=C/CP([O-])C(C)OC; ΔE = 14 kJ/mol
2. CNC(CO)/P=C(/C)OC; ΔE = 38 kJ/mol
3. C/N=C/P(OC)C(C)OC; ΔE = -4 kJ/mol
4. CN[C@@H](C=O)P[C@@H](C)OC; ΔE = 1 kJ/mol